Isomers, calculated energies in kcal/mol (gas phase, electronic energies; best shapes found; ±0.6 kcal/mol)

CN1NN[C@](C)(N)[C@H]1O < CN1[C@H](O)[C@@](C)(N)N1N < C=C(N)C(O)N(C)NN
0.0, 7.6, 12.9

---

C=CC(CC)C1(N)CC1 < C/C=C/C(C)NC1CC1 < CC[C@H]1[C@@H](C)NC12CC2 < CC[C@H]1[C@@H](C)N1C1CC1 < CC[C@H](C1=CC1)[C@@H](C)N
0.0, 3.4, 7.6, 12.1, 23.0

---

CC1=COC(=S)CC1O < CC1=COC(S)=CC1O < C[C@]12COC(=S)[C@H]1[C@@H]2O < C=C(S)O/C=C(/C)C=O < C[C@]12COC(S)=C[C@H]1O2 < C/C(=C/O)C(O)C=C=S
0.0, 5.2, 7.4, 19.6, 20.6, 21.7

---

C[C@@H](N)[Si@H]1SCC[C@@H]1C < C[C@@H](N)[Si@H]1SCC1(C)C < C=C(C)[Si@H](SC)[C@@H](C)N < C=C(C)[Si-](SC)C(C)[NH3+]
0.0, 11.8, 18.3, 58.0